Isomers, calculated energies in kcal/mol (electronic energies, gas phase; best shapes found; ±0.5 kcal/mol)

| isomer | energy |
|---|---|
| C=C1CC(=O)CC1=O | 0 |
| C#CC/C(O)=C/C=O | 32 |
| C#CCC(=O)CC=O | 37 |
| C#CCC(=O)/C=C/O | 40 |
| C#CC/C(O)=C\C=O | 40 |
| C#C/C=C(/O)CC=O | 41 |
| O=C1C=C=COCC1 | 47 |
| O=C1C=C=CC(O)C1 | 50 |
| C#C/C=C1\CC(O)O1 | 53 |

| isomer | energy |
|---|---|
| O=CNCOC=O | 0 |
| O=CO/C=N\CO | 23 |
| C1OC2OCN1O2 | 61 |
| C=[N+]([O-])COC=O | 63 |
| OCN1CO[C]O1 | 85 |

| isomer | energy |
|---|---|
| N=C(CN)C1C=NCC1 | 0 |
| NCC1(N)C=NC=CC1 | 3 |
| NCC1(N)C=CCN=C1 | 4 |
| C[C@@H]1[C@@H]2N=CN[C@]12CN | 7 |
| NC[C@@]1(N)[C@@H]2CC=N[C@@H]21 | 11 |
| NC[C@@]1(N)[C@@H]2C[C]N[C@@H]21 | 46 |

| isomer | energy |
|---|---|
| C=C1CNCC1OC | 0 |
| C=C(C)C(C=N)OC | 4 |
| C=C(C)/C(=C\N)OC | 5 |
| CO[C@@H]1[C@@H]2NC[C@]12C | 27 |